Reactions found by calculation (gas phase, no zero-point energy; reactants and products apart; closed-shell steps only; machine-learned potential)

reactant: COCO[S:1](C)(=O)=[O:2].C[S+](C)[CH2-:3]
product: COCO[S:1](C)([O-])([OH:2])=[CH:3][S+](C)C
bonds: broken C3-H4; formed S1-C3, O2-H4
reaction energy: 27.5 ± 0.8 kcal/mol
barrier: 81.3 ± 0.9 kcal/mol

---

reactant: C/C(C#[C:2]C)=N/C=[CH2:1]
product: CC1=C=[C:2](C)[CH2:1]C=N1
bonds: formed C1-C2
reaction energy: 12.4 ± 0.6 kcal/mol
barrier: 36.1 ± 0.6 kcal/mol

---

reactant: FCC1=N[NH:1]C=N[CH2:2]1
product: FCC1=[CH:2]N=C[NH2+:1][N-]1
bonds: broken C2-H3; formed N1-H3
reaction energy: 38.1 ± 0.6 kcal/mol
barrier: 48.1 ± 0.6 kcal/mol

reactant: FC[C:1]1=[N:2][NH:3]C=N[CH2:4]1
product: C(N=[CH2:4])=[NH:3].FC[C:1]#[N:2]
bonds: broken C1-C4, N2-N3
reaction energy: 18.7 ± 0.6 kcal/mol
barrier: 48.9 ± 0.6 kcal/mol

reactant: FCC1=[N:1][NH:2]C=NC1
product: FCC1=[NH+:1][N-:2]C=NC1
bonds: broken N2-H3; formed N1-H3
reaction energy: 20.1 ± 0.6 kcal/mol
barrier: 65.8 ± 0.6 kcal/mol

reactant: FC[C:1]1=N[NH:2][CH:3]=[N:4]C1
product: FC[C:1]12C[N:4]1[CH2:3][N:2]=N2
bonds: broken N2-H5; formed C1-N4, C3-H5
reaction energy: 27.5 ± 0.6 kcal/mol
barrier: 79.8 ± 0.6 kcal/mol

---

reactant: C[CH:1](C(O)=[NH:3])[SiH3:2]
product: C/[CH:1]=C(/O)[NH:3][SiH3:2]
bonds: broken C1-Si2; formed Si2-N3
reaction energy: -1.0 ± 0.4 kcal/mol
barrier: 33.3 ± 0.4 kcal/mol

reactant: C[CH:1]([SiH3:2])[C:3](=N)[OH:4]
product: C[CH:1]=[C:3]=N.[SiH3:2][OH:4]
bonds: broken C1-Si2, C3-O4; formed Si2-O4
reaction energy: 14.8 ± 0.4 kcal/mol
barrier: 51.8 ± 0.4 kcal/mol

reactant: CC([SiH3])[C:1](=[NH:2])[OH:3]
product: CC([SiH3])[C:1]#[N:2].[OH2:3]
bonds: broken C1-O3, N2-H4; formed O3-H4
reaction energy: 9.2 ± 0.4 kcal/mol
barrier: 64.2 ± 0.4 kcal/mol

reactant: C[CH:1]([SiH3])C(O)=[NH:2]
product: C/[C:1]([SiH3])=C(\O)[NH2:2]
bonds: broken C1-H3; formed N2-H3
reaction energy: 9.7 ± 0.4 kcal/mol
barrier: 65.1 ± 0.4 kcal/mol

reactant: CC([SiH3:1])[C:2](O)=[NH:3]
product: C[C@@H]1[SiH2:1][NH:3][C@@H:2]1O
bonds: broken Si1-H4; formed Si1-N3, C2-H4
reaction energy: -3.1 ± 0.4 kcal/mol
barrier: 71.1 ± 0.4 kcal/mol

reactant: C[CH:1]([SiH3])[C:2](=N)[OH:3]
product: C[C:1]([SiH3])=[C:2]=N.[OH2:3]
bonds: broken C1-H4, C2-O3; formed O3-H4
reaction energy: 29.9 ± 0.4 kcal/mol
barrier: 78.7 ± 0.4 kcal/mol